Calculated start, saddle point and product (electronic energies, gas phase; ±0.7 kcal/mol)

CC1(CS)CNC1(C)C → CNC(C)(C)/C(C)=C/S

Reactant (Å):
C -0.840 -1.562 -0.748
C -0.439 -0.410 0.150
C -1.625 0.500 0.453
S -3.055 -0.309 1.233
C 0.342 -0.730 1.441
N 1.338 0.345 1.161
C 0.837 0.427 -0.249
C 0.662 1.834 -0.781
C 1.800 -0.338 -1.142
H -1.217 -1.195 -1.706
H 0.001 -2.222 -0.947
H -1.630 -2.150 -0.285
H -2.027 0.924 -0.470
H -1.328 1.332 1.089
H -2.466 -0.589 2.400
H -0.196 -0.620 2.383
H 0.820 -1.710 1.425
H 1.067 1.186 1.659
H 1.638 2.317 -0.844
H 0.024 2.446 -0.146
H 0.232 1.818 -1.783
H 2.023 -1.321 -0.733
H 1.398 -0.461 -2.148
H 2.737 0.215 -1.203

Transition state (Å), 67.6 kcal/mol above it:
C -0.998 -1.409 -0.961
C -0.662 -0.208 -0.151
C -1.807 0.621 0.304
S -2.788 -0.272 1.529
C 0.207 -0.779 1.714
N 1.036 0.355 1.282
C 0.747 0.403 -0.162
C 0.810 1.817 -0.718
C 1.765 -0.465 -0.895
H -1.022 -1.118 -2.017
H -0.250 -2.192 -0.865
H -1.974 -1.792 -0.674
H -2.454 0.781 -0.567
H -1.489 1.588 0.685
H -1.082 -0.759 1.637
H 0.156 -0.821 2.804
H 0.621 -1.719 1.359
H 0.668 1.195 1.714
H 1.820 2.204 -0.584
H 0.118 2.490 -0.217
H 0.583 1.823 -1.784
H 1.841 -1.458 -0.457
H 1.511 -0.569 -1.949
H 2.742 0.007 -0.815

Product (Å), at 0.0 kcal/mol:
C -1.062 -1.498 -0.941
C -0.810 -0.150 -0.331
C -1.812 0.591 0.156
S -3.500 0.085 0.181
C 0.935 -0.776 1.972
N 1.073 0.456 1.207
C 0.636 0.372 -0.197
C 0.747 1.784 -0.769
C 1.625 -0.514 -0.950
H -0.641 -1.563 -1.944
H -0.602 -2.290 -0.348
H -2.128 -1.710 -1.013
H -3.994 1.278 0.516
H -1.627 1.554 0.611
H -0.070 -1.214 1.932
H 1.177 -0.570 3.012
H 1.648 -1.516 1.613
H 0.522 1.175 1.658
H 1.780 2.122 -0.699
H 0.122 2.487 -0.218
H 0.432 1.800 -1.811
H 1.610 -1.546 -0.609
H 1.406 -0.511 -2.017
H 2.628 -0.117 -0.798

Bond lengths, start to saddle to product (Å; atoms in order): C2-C5 1.54, 2.13, 2.96; C3-H13 1.09, 1.10, 2.32; S4-H15 1.34, 1.78, 4.06; S4-H13 2.34, 2.37, 1.33; C5-H15 2.97, 1.29, 1.10


CCN(C)C1=C(C)CC1N → C=C(C)/C(=C/N)N(C)CC (ring opening)

Reactant (Å):
C 1.074 2.300 -1.001
C 0.148 1.283 -1.658
N 0.251 -0.066 -1.118
C 1.505 -0.738 -1.378
C -0.284 -0.236 0.145
C -0.012 -0.956 1.257
C 1.056 -1.866 1.757
C -1.295 -0.531 1.949
C -1.585 0.331 0.690
N -2.841 0.028 0.024
H 0.929 3.286 -1.440
H 2.121 2.027 -1.132
H 0.871 2.366 0.067
H -0.887 1.609 -1.549
H 0.353 1.225 -2.729
H 1.390 -1.800 -1.173
H 2.335 -0.359 -0.769
H 1.762 -0.614 -2.429
H 0.662 -2.870 1.934
H 1.892 -1.948 1.066
H 1.443 -1.505 2.711
H -1.186 0.016 2.888
H -2.039 -1.319 2.084
H -1.555 1.403 0.893
H -2.851 -0.952 -0.235
H -2.915 0.548 -0.842

Transition state (Å), 28.0 kcal/mol above it:
C 1.331 1.880 -1.241
C 0.218 0.990 -1.779
N 0.037 -0.259 -1.047
C 1.078 -1.241 -1.271
C -0.438 -0.132 0.266
C -0.050 -0.725 1.445
C 1.305 -1.117 1.949
C -1.260 -0.779 2.207
C -1.685 0.520 0.566
N -2.748 0.504 -0.316
H 1.385 2.808 -1.812
H 2.302 1.391 -1.304
H 1.140 2.131 -0.199
H -0.727 1.533 -1.752
H 0.410 0.733 -2.823
H 0.818 -2.156 -0.743
H 2.070 -0.924 -0.931
H 1.141 -1.456 -2.337
H 1.455 -2.198 1.925
H 2.109 -0.649 1.384
H 1.400 -0.809 2.992
H -1.241 -0.638 3.289
H -2.089 -1.372 1.850
H -1.687 1.338 1.269
H -2.625 -0.046 -1.148
H -3.302 1.334 -0.428

Product (Å), at -2.5 kcal/mol:
C 1.686 1.247 -1.315
C 0.377 0.613 -1.775
N -0.173 -0.425 -0.916
C 0.551 -1.678 -0.933
C -0.766 -0.016 0.314
C -0.147 -0.342 1.617
C 1.294 0.015 1.858
C -0.881 -0.913 2.584
C -1.962 0.610 0.280
N -2.749 0.740 -0.856
H 2.034 1.962 -2.060
H 2.469 0.501 -1.180
H 1.548 1.775 -0.374
H -0.373 1.399 -1.880
H 0.517 0.169 -2.764
H 0.038 -2.397 -0.298
H 1.590 -1.608 -0.592
H 0.562 -2.068 -1.951
H 1.950 -0.406 1.098
H 1.431 1.096 1.831
H 1.620 -0.351 2.829
H -0.464 -1.101 3.565
H -1.907 -1.200 2.405
H -2.382 1.005 1.194
H -2.301 0.416 -1.697
H -3.218 1.622 -0.973

Bond lengths, start to saddle to product (Å; atoms in order): C8-C9 1.55, 2.14, 2.96